Computed reactions, easiest found (electronic energies, gas phase; reactants and products apart; closed-shell steps only; from a machine-learned potential)

C=COC(=O)N(C=C)CS
→ C=COC(=O)/[N+](=C/C)C[S-]: activation energy 36.1 ± 0.7 kcal/mol, energy change +34.7 ± 0.7 kcal/mol
→ C=COC(=O)/N=C/C.C=S: activation energy 41.2 ± 0.7 kcal/mol, energy change +27.4 ± 0.7 kcal/mol
→ C=C/N=C(/O)OC=C.C=S: activation energy 44.0 ± 0.7 kcal/mol, energy change +42.9 ± 0.7 kcal/mol
→ C=CNC(=O)OC=C.C=S: activation energy 52.8 ± 0.7 kcal/mol, energy change +21.3 ± 0.7 kcal/mol
→ C#C.C=CN(CS)C(=O)O: activation energy 58.6 ± 0.7 kcal/mol, energy change +28.9 ± 0.7 kcal/mol
→ C=COC(=O)N1CCSC1: activation energy 64.0 ± 2.1 kcal/mol, energy change -13.4 ± 0.7 kcal/mol
→ C=CN1CSCCOC1=O: activation energy 75.2 ± 2.1 kcal/mol, energy change -9.3 ± 0.7 kcal/mol

---

O=C=C=C1OC=CS1
→ O=C1C#COC=CS1: activation energy 65.1 ± 0.6 kcal/mol, energy change +42.1 ± 0.6 kcal/mol
→ O=C=C=C(O)[S+]1[C-]=C1: activation energy 93.2 ± 0.6 kcal/mol, energy change +68.0 ± 0.6 kcal/mol

---

C/C=C1\C(O)N1C
→ CC/C(C=O)=N\C: activation energy 33.0 ± 2.1 kcal/mol, energy change -33.1 ± 0.5 kcal/mol
→ C/C=C/N(C)C=O: activation energy 48.5 ± 0.5 kcal/mol, energy change -44.5 ± 0.5 kcal/mol

---

CP1NN1CC#CC#CN
→ CP(=N)=NCC#CC#CN: activation energy 36.9 ± 2.1 kcal/mol, energy change -26.3 ± 0.7 kcal/mol
→ C=C=CC#CN.CP1=NN=1: activation energy 39.0 ± 0.7 kcal/mol, energy change +9.9 ± 0.7 kcal/mol
→ CP1NN1CC#CC=C=N: activation energy 73.9 ± 0.7 kcal/mol, energy change -7.7 ± 0.7 kcal/mol
→ CP1NN1CC=C=C=C=N: activation energy 75.3 ± 0.7 kcal/mol, energy change -0.8 ± 0.7 kcal/mol

---

F[C@H](Cl)[C@H]1C=N1.O=C1ONCS1
→ O[C@]1([C@@H]2N=C2[C@H](F)Cl)ONCS1: activation energy 56.0 ± 0.8 kcal/mol, energy change -0.9 ± 0.8 kcal/mol
→ O[C@@]1([C@@H]2N=C2[C@H](F)Cl)ONCS1: activation energy 59.9 ± 0.9 kcal/mol, energy change -1.9 ± 0.8 kcal/mol

---

BN(CCN)CC(C)=S
→ BN(/C=C(\C)S)CCN: activation energy 58.0 ± 0.6 kcal/mol, energy change +2.6 ± 0.6 kcal/mol
→ CBN(CC=S)CCN: activation energy 67.3 ± 0.7 kcal/mol, energy change -2.9 ± 0.6 kcal/mol
→ C=NCCN.CC1=[S+][BH2-]1: activation energy 68.7 ± 0.6 kcal/mol, energy change +51.1 ± 0.6 kcal/mol
→ BN(C=C)CC(C)=S.N: activation energy 72.8 ± 0.6 kcal/mol, energy change +10.7 ± 0.6 kcal/mol
→ B=NCCN.CC(C)=S: activation energy 82.7 ± 0.6 kcal/mol, energy change +16.7 ± 0.6 kcal/mol
→ BN(C)CC(C)=S.C=N: activation energy 82.8 ± 2.1 kcal/mol, energy change +22.9 ± 0.6 kcal/mol